Isomers by computed energy, kcal/mol (gas phase, electronic energies; best shapes found; ±0.3 kcal/mol)

| isomer | energy |
|---|---|
| COC(O)/C=C/C=O | 0.0 |
| COC(O)C=C=CO | 24.4 |
| CO[C@@H](O)[C@H]1C=CO1 | 25.5 |